Calculated reactions, lowest barriers found (gas phase, electronic energies; products apart; closed-shell steps only; from a machine-learned potential)

From NCC1CCCC1=O

| product | reaction energy (kJ/mol) | barrier (kJ/mol) |
|---|---|---|
| C=N.OC1=CCCC1 | 148 ± 2 | 194 ± 2 |
| NCC1=C(O)CCC1 | 28 ± 2 | 210 ± 2 |
| NCC1CCC=C1O | 46 ± 2 | 319 ± 2 |
| NCCCCC=C=O | 103 ± 2 | 367 ± 2 |
| NC/C=C\CCC=O | 110 ± 2 | 391 ± 2 |
| C=N.O=C1CCCC1 | 99 ± 2 | 423 ± 2 |
| NC1CCCCC1=O | -18 ± 2 | 502 ± 2 |

* * *

From CC1CCCC1=O

| product | reaction energy (kJ/mol) | barrier (kJ/mol) |
|---|---|---|
| CC1CCC=C1O | 49 ± 1 | 313 ± 1 |
| CC1=C(O)CCC1 | 43 ± 1 | 323 ± 1 |
| C=CCCCC=O | 103 ± 1 | 346 ± 2 |
| CCCC(C)=C=O | 96 ± 1 | 350 ± 1 |
| O[C@@]12CCC[C@@H]1C2 | 111 ± 1 | 355 ± 8 |
| CCCCC=C=O | 99 ± 1 | 361 ± 1 |
| C=CCC(C)C=O | 101 ± 1 | 374 ± 1 |
| C=CC/C(O)=C/C | 122 ± 1 | 382 ± 8 |
| C=CC/C(O)=C\C | 128 ± 1 | 389 ± 8 |
| C=CC(C)C(=C)O | 123 ± 1 | 393 ± 8 |
| C[C@@H]1C[C@H]2C[C@]21O | 183 ± 1 | 443 ± 1 |

* * *

From CC(=O)O[C@@H]1CC[C@H](O)C1=O

| product | reaction energy (kJ/mol) | barrier (kJ/mol) |
|---|---|---|
| C[C@]1(O)OC2=C(O1)[C@@H](O)CC2 | 99 ± 2 | 204 ± 2 |
| CC(=O)O.O=C1C=CCC1O | 32 ± 2 | 222 ± 2 |
| CC(=O)OC1CC=CC1=O.O | 32 ± 2 | 309 ± 2 |
| C=CC(OC(C)=O)/C(O)=C/O | 101 ± 2 | 353 ± 9 |

* * *

From COC[C@@H]1CC[C@@H](CC(C)=O)C1=O

| product | reaction energy (kJ/mol) | barrier (kJ/mol) |
|---|---|---|
| CO/C=C/CCC(C=O)CC(C)=O | 92 ± 2 | 301 ± 2 |
| COC[C@@H]1CC[C@@H](/C=C(/C)O)C1=O | 35 ± 2 | 307 ± 2 |
| COCC1CCC(CC(C)=O)=C1O | 38 ± 2 | 351 ± 2 |
| C.COC[C@@H]1CC[C@@H](C=C=O)C1=O | 126 ± 2 | 377 ± 2 |

* * *

From O=C1[C@H](C2CC2)CC[C@@H]1c1ccco1

| product | reaction energy (kJ/mol) | barrier (kJ/mol) |
|---|---|---|
| C/C=C/[C@@H]1CC[C@H](c2ccco2)C1=O | -33 ± 2 | 297 ± 9 |
| CC/C=C1/CCC(c2ccco2)C1=O | -39 ± 2 | 303 ± 9 |

* * *

From CO[C@@H]1CC[C@@H](c2ccc(N)cc2)C1=O

| product | reaction energy (kJ/mol) | barrier (kJ/mol) |
|---|---|---|
| CO[C@@H]1CC[C@@H](C2=CCC(=N)C=C2)C1=O | 112 ± 4 | 339 ± 4 |

* * *

From COC[C@@H]1CC[C@H](CCO)C1=O

| product | reaction energy (kJ/mol) | barrier (kJ/mol) |
|---|---|---|
| C=CO.COCC1CCC=C1O | 136 ± 2 | 273 ± 2 |
| COCC1CCCCCOC1=O | -22 ± 2 | 350 ± 2 |
| C.O=C[C@@H]1CC[C@H](CCO)C1=O | -6 ± 2 | 376 ± 9 |

* * *

From O=C1CCCC1OC(F)(F)F

| product | reaction energy (kJ/mol) | barrier (kJ/mol) |
|---|---|---|
| O=C1C=CCC1.OC(F)(F)F | 26 ± 3 | 259 ± 3 |
| O=C(F)F.O=C1CCCC1F | 49 ± 3 | 278 ± 3 |
| O=C1CCC(OC(F)(F)F)C1 | -19 ± 3 | 307 ± 3 |
| OC1=CCCC1OC(F)(F)F | 28 ± 3 | 311 ± 3 |
| OC1=C(OC(F)(F)F)CCC1 | 33 ± 3 | 330 ± 3 |
| O=C[C@@H]1CC[C@H]1OC(F)(F)F | 87 ± 3 | 361 ± 9 |
| CCCC(=C=O)OC(F)(F)F | 121 ± 3 | 362 ± 3 |
| O=C=CCCCOC(F)(F)F | 79 ± 3 | 378 ± 3 |
| C=CC(OC(F)(F)F)C(=C)O | 113 ± 3 | 379 ± 9 |